Computed reactions, easiest found (gas phase, electronic energies; products apart; closed-shell steps only)

reaction, barrier, reaction energy (kcal/mol)
C=C(Cl)[C@@]1(N)O[C@@H](CC)CS1>>C=C(Cl)C(=N)OC(CC)CS  36.6 ± 0.8  3.9 ± 0.8
C=C(Cl)[C@@]1(N)O[C@@H](CC)CS1>>C=C(Cl)C(=N)SCC(O)CC  61.9 ± 0.8  5.2 ± 0.8
C=C(Cl)[C@@]1(N)O[C@@H](CC)CS1>>C=CCl.CCC1CSC(=N)O1  69.5 ± 0.8  12.6 ± 0.8
FC1=C2CC[Si@@H](P)[C@@H]1OC2>>Fc1cocc1CC[SiH2]P  26.2 ± 0.7  -29.2 ± 0.7
FC1=C2CC[Si@@H](P)[C@@H]1OC2>>C=C1CC[Si@@H](P)[C@@H]2O[C@]12F  54.8 ± 0.8  -26.6 ± 0.7
FC1=C2CC[Si@@H](P)[C@@H]1OC2>>CCC1=C(F)C([SiH]=P)OC1  64.7 ± 0.7  -8.7 ± 0.7
FC1=C2CC[Si@@H](P)[C@@H]1OC2>>OC[C@]12CC[Si@@H](P)C1=C2F  67.5 ± 2.1  8.3 ± 0.7
C=NC(/C=N/C)SC>>CSC1C=NCN1C  34.0 ± 0.6  -13.8 ± 0.6
C=NC(/C=N/C)SC>>C/N=C/C=N/C.C=S  39.9 ± 0.6  21.0 ± 0.6
C=NC(/C=N/C)SC>>CSC1=NCN(C)C1  45.8 ± 0.6  -18.3 ± 0.6
C=NC(/C=N/C)SC>>C=N/C(=C/NC)SC  57.9 ± 0.6  -5.3 ± 0.6
C=NC(/C=N/C)SC>>C=N[C@@H]1[C@@H](SC)N1C  60.0 ± 0.6  14.8 ± 0.6
CC1=C(C)NC(CNN)CN1>>CC1=C(C)NC(/C=[NH+]/[NH-])CN1.[H][H]  66.7 ± 0.8  44.1 ± 0.8
CC1=C(C)NC(CNN)CN1>>CC1=C(C)NC(C=N)CN1.N  73.9 ± 0.8  -12.1 ± 0.8
CC1=C(C)NC(CNN)CN1>>C=C1[NH2+]CC(CNN)N[C-]1C  77.3 ± 0.8  65.4 ± 0.8
CC1=C(C)NC(CNN)CN1>>[CH2-]C1=C(C)NCC(CNN)[NH2+]1  80.8 ± 0.8  62.8 ± 0.8